Calculated start, saddle point and product (electronic energies, gas phase; ±0.5 kcal/mol)

CO.O=[N+]=O → C=[OH+].O=[NH+][O-] (hydrogen transfer between molecules)

9
reactant, positions in Å
C -0.67 0.60 -0.98
O 0.13 -0.43 -0.36
H -0.13 1.03 -1.83
H -0.83 1.37 -0.24
H -1.62 0.20 -1.30
H 0.31 -1.10 -1.02
O 0.25 0.38 2.14
N 0.84 -0.53 1.87
O 1.45 -1.45 1.69

9
transition state, 23 kcal/mol above the reactant
C -0.46 -0.12 -0.90
O 0.24 -1.25 -0.68
H -0.13 0.52 -1.72
H -0.31 0.59 0.05
H -1.53 -0.31 -0.87
H 1.12 -1.21 -1.10
O -0.25 1.57 2.01
N 0.20 0.62 1.53
O 0.85 -0.33 1.63

9
product, 0 kcal/mol relative to the reactant
C -0.77 -4.03 -5.78
O -0.50 -5.24 -5.69
H -0.23 -3.28 -5.21
H 0.02 5.92 7.74
H -1.58 -3.78 -6.45
H 0.23 -5.46 -5.08
O 1.79 5.30 7.39
N 0.64 5.47 7.05
O 0.13 5.19 5.98

Bond lengths, start to saddle to product (Å; atoms in order): C1–H4 1.09, 1.19, 16.80; H4–N8 3.29, 1.57, 1.03